Computed barriers for different R in [R]COC(C)=O with phosphaethene (addition) (gas phase, electronic energies; relative to separate molecules; lowest routes found; machine-learned potential)

R = silyl: C=P.CC(=O)OC[SiH3] → C=POC(C)OC[SiH3]

R,barrier / eV,reaction energy / eV
isopropyl,1.88 ± 0.03,-0.45 ± 0.03
methyl,1.91 ± 0.02,-0.45 ± 0.02
2-thienyl,1.97 ± 0.04,-0.49 ± 0.04
silyl,1.95 ± 0.02,-0.45 ± 0.02
hydroxymethyl,1.92 ± 0.03,-0.47 ± 0.03
carbamoyl,1.94 ± 0.03,-0.51 ± 0.03
aminomethyl,1.95 ± 0.03,-0.46 ± 0.03
tert-butyl,2.08 ± 0.03,-0.46 ± 0.03
H,1.92 ± 0.02,-0.43 ± 0.02
4-chlorophenyl,1.95 ± 0.04,-0.43 ± 0.04